[1,3] hydrogen shift, calculated (electronic energies, gas phase; closed-shell steps only; from a machine-learned potential, ±0.6 kcal/mol)

barrier, reaction energy in kcal/mol
CN/C(S)=C(/O)Cl>>C[NH2+]/C([S-])=C(/O)Cl  28.5  +9.9
C=CC(Cl)(Br)CC(=N)O>>C=CC(Cl)(Br)CC(N)=O  35.2  -12.9
C/C=C(\C)NN>>CC/C(C)=N/N  56.3  -10.1
C/C=C(/N)C(=S)CCC>>CCCC(=S)C(=N)CC  63.4  -5.1
CCC(Cl)/C(C)=N/CO>>CC/C(Cl)=C(/C)NCO  63.5  +3.2
C[C@H](CN)[C@@H](C=O)C(=O)O>>CC(CN)/C(=C/O)C(=O)O  66.9  -2.9
CC1CCC(=O)CS1>>CC1CCC(O)=CS1  67.7  +8.9
NC1=NC(=O)CC1=O>>NC1=NC(O)=CC1=O  68.3  +10.1
O=C(O)C[C@H]1N[C@H]1O>>OC(O)=C[C@H]1N[C@H]1O  72.5  +23.5
O=C(Br)C(=O)C(F)CO>>O=C(Br)/C(O)=C(\F)CO  74.6  +6.4